Calculated reaction energies (electronic energies, gas phase; products apart, ions in contact; closed-shell steps only; machine-learned potential)

reactant: CC#CN[C@]1(C)C[Si@H]1F
product: CC1=C[SiH]1F.CC=C=N
reaction energy: 18 ± 3 kJ/mol

reactant: CC#CN[C@]1(C)C[Si@H]1F
product: C=C1C[SiH]1F.CC=C=N
reaction energy: 62 ± 3 kJ/mol

reactant: CC#CN[C@]1(C)C[Si@H]1F
product: CC#CN.CC1=C[SiH]1F
reaction energy: 63 ± 3 kJ/mol

reactant: CC#CN[C@]1(C)C[Si@H]1F
product: CC#C/N=C(/C)[SiH](C)F
reaction energy: -130 ± 3 kJ/mol

reactant: [NH2+]=CCl
product: C#[NH+].Cl
reaction energy: 118 ± 1 kJ/mol

reactant: [NH2+]=CCl
product: [H][H].[NH+]#CCl
reaction energy: 235 ± 1 kJ/mol

reactant: C=C(C)C(C)(C)Cl
product: C=C(C)C(=C)C.Cl
reaction energy: 69 ± 2 kJ/mol

reactant: C=C(C)C(C)(C)Cl
product: CC(C)=C(C)CCl
reaction energy: 8 ± 2 kJ/mol

reactant: C=C(C)C(C)(C)Cl
product: CC1(C)CC1(C)Cl
reaction energy: 35 ± 2 kJ/mol

reactant: C=C(C)C(C)(C)Cl
product: C=C(Cl)C(C)(C)C
reaction energy: 6 ± 2 kJ/mol

reactant: C=C(C)C(C)(C)Cl
product: C#CC.CC(C)Cl
reaction energy: 150 ± 2 kJ/mol

reactant: C[C@H](CS)C[C@@H](N)O
product: C[C@@H]1CS[C@H](N)C1.O
reaction energy: -15 ± 2 kJ/mol

reactant: C[C@H](CS)C[C@@H](N)O
product: CC(CS)CC=O.N
reaction energy: 40 ± 2 kJ/mol

reactant: C[C@H](CS)C[C@@H](N)O
product: CC(CS)CC=N.O
reaction energy: 49 ± 2 kJ/mol

reactant: C[C@H](CS)C[C@@H](N)O
product: CC(/C=C/N)CS.O
reaction energy: 58 ± 2 kJ/mol

reactant: C[C@H](CS)C[C@@H](N)O
product: C=C(C)CC(N)O.S
reaction energy: 73 ± 2 kJ/mol

reactant: C[C@H](CS)C[C@@H](N)O
product: CC(/C=C/O)CS.N
reaction energy: 75 ± 2 kJ/mol

reactant: C[C@H](CS)C[C@@H](N)O
product: CC(C)CS.NC=O
reaction energy: -5 ± 2 kJ/mol

reactant: C[C@H](CS)C[C@@H](N)O
product: C=S.CCCC(N)O
reaction energy: 113 ± 2 kJ/mol

reactant: C[C@H](CS)C[C@@H](N)O
product: C[C@H](S)CC[C@@H](N)O
reaction energy: -3 ± 2 kJ/mol

reactant: C#CS/C(O)=C/C(C)Cl
product: C=C=S.CC(Cl)C=C=O
reaction energy: 6 ± 3 kJ/mol

reactant: CCNC(=O)OCN=N
product: CCN=C=O.N=NCO
reaction energy: 93 ± 3 kJ/mol

reactant: CCNC(=O)OCN=N
product: C=NNOC(=O)NCC
reaction energy: 120 ± 3 kJ/mol

reactant: CCNC(=O)OCN=N
product: CCNC(=O)O/C=N/N
reaction energy: -19 ± 3 kJ/mol